Calculated reaction energies (electronic energies, gas phase; products apart; from a machine-learned potential, ±0.6 kcal/mol)

product, reaction energy (kcal/mol)

# CC(O)CC[SiH]1CC1
CC[Si@@H]1CC[C@@H](C)O1	-57.7
CC[Si@@H]1CC[C@@H](O)C1	-31.5
C=C[SiH2]CCC(C)O	-7.3
CC/[SiH]=C\CC(C)O	10.9
C=CCC[SiH]1CC1.O	15.8  (loss of water)

# C1=[O+][SiH-]CCC1
C1=CO[SiH2]CC1	-48.6  (hydrogen shift)
C1C[C@@H]2O[Si@@H]2C1	-25.7  (ring closure (ring of 3))
C1=[SiH]OCCC1	-23.2  (hydrogen shift)